Calculated relative energies of isomers, kcal/mol (electronic energies, gas phase; best shapes found; from a machine-learned potential, ±0.5 kcal/mol)

isomer,energy
C=C(C=O)N=C=O,0.0
O=Cc1c[nH+][c-]o1,33.1
C=C(C=O)OC#N,33.6
C=C1OC1N=C=O,34.4
C=C=CON=C=O,83.7

isomer,energy
C=CC=C(F)F,0.0
C=C(F)/C=C/F,1.7
C#CCC(F)F,10.2
C=C=CC(F)F,10.2
C=C1[C@H](F)[C@H]1F,31.7